Calculated barriers (gas phase, no zero-point energy; machine-learned potential, ±1.8 kJ/mol)

Reactions of CBC=C=NN
* C/B=C/C=N/N, Ea = 143 kJ/mol  ([1,3] hydrogen shift)
* CB/C=C/N=N, Ea = 284 kJ/mol  ([1,3] hydrogen shift)
* CB/C=C\N=N, Ea = 288 kJ/mol  ([1,3] hydrogen shift)